[1,5] hydrogen shift, calculated (gas phase, electronic energies; closed-shell steps only)

barrier, reaction energy in kcal/mol
CN/N=C(/N)C(C)=O | C/N=N/C(N)=C(/C)O | 11.1 ± 0.6 | 7.1 ± 0.6
CC1C=CN=N1 | CC1=NN=CC1 | 24.2 ± 0.4 | -8.0 ± 0.4
C=C/N=C(\N=C)C(=C)F | C=C=N/C(=N\C)C(=C)F | 31.9 ± 0.6 | 5.7 ± 0.6
CC/N=C\N=C(/Br)CNC | C/C=N/C=N\C(Br)CNC | 36.4 ± 0.7 | 1.8 ± 0.7
CN=C=C=CP | CNC#CC=P | 47.8 ± 0.4 | -4.7 ± 0.5
ClC1=NCC2=CC=NNC21 | ClC1=NCC2=C1NNC=C2 | 53.3 ± 0.7 | 4.7 ± 0.7
C/C=C\C1=N[C@@]23C[C@@]12CN3 | CC/C=C1/[N-][C@@]23C[C@@]12C=[NH+]3 | 69.1 ± 2.1 | 59.4 ± 2.3
c1coc(C2=NCCO2)c1 | C1=CO/C(=C2/N=CCO2)C1 | 97.4 ± 0.8 | 23.2 ± 0.7
c1csc(C2=NCCO2)c1 | C1=CS/C(=C2/N=CCO2)C1 | 99.8 ± 0.8 | 24.5 ± 0.7
N#CC1=NCCO1 | N=C=C1N=CCO1 | 111.3 ± 0.5 | 33.5 ± 0.5